Reactions found by calculation (electronic energies, gas phase; relative to the pair in contact; products in contact; from a machine-learned potential, ±0.03 eV)

reactant: C=[N+]([O-])[O-:2].CSC(=O)C[SH:1]
product: C=[N+]([O-])[OH:2].CSC(=O)C[S-:1]
bonds: broken S1–H3; formed H3–O2
reaction energy: -0.06 eV
barrier: 0.10 eV

reactant: C=[N+]([O-])[O-:4].CS[C:2](=O)[CH2:1][SH:3]
product: C=[N+]([O-])[O:4][CH2:1][C:2]([O-])(SC)[SH:3]
bonds: broken C1–S3; formed C1–O4, C2–S3
reaction energy: 0.79 eV
barrier: 1.37 eV

reactant: C=[N+:3]([O-])[O-:4].C[S:2]C(=O)[CH2:1]S
product: C=[NH+:3][O-].C[S:2](/C([O-])=[CH:1]/S)=[O:4]
bonds: broken C1–H5, N3–O4; formed S2–O4, H5–N3
reaction energy: 0.01 eV
barrier: 2.56 eV

reactant: O=C(CS)[S:1][CH3:2].[O-][N+]([O-])=[CH2:3]
product: O=C(CS)[S-:1].O=[N+]([O-])[CH2:3][CH3:2]
bonds: broken S1–C2; formed C2–C3
reaction energy: -1.17 eV
barrier: 2.57 eV

reactant: C=[N+:2]([O-])[O-:3].CSC(=O)C[SH:1]
product: C=[N:2][O-].CSC(=O)C[SH:1]=[O:3]
bonds: broken N2–O3; formed S1–O3
reaction energy: 0.47 eV
barrier: 2.68 eV

reactant: C=[N+]([O-])[O-:3].O=C(CS)[S:1][CH3:2]
product: C=[N+]([O-])[O:3][CH3:2].O=C(CS)[S-:1]
bonds: broken S1–C2; formed C2–O3
reaction energy: 0.33 eV
barrier: 2.71 eV